Calculated barriers (gas phase, no zero-point energy; relative to separate molecules; closed-shell steps only; ±0.6 kcal/mol)

reaction, barrier (kcal/mol)
CC(CC=S)CC[SiH3]>>C/C=C/C[SiH3].C=CS,48.2
CC(CC=S)CC[SiH3]>>C=CCC[SiH3].C=CS,50.2
CC(CC=S)CC[SiH3]>>C=C(CC[SiH3])CCS,52.8
CC(CC=S)CC[SiH3]>>CC(/C=C/S)CC[SiH3],59.8
CC(CC=S)CC[SiH3]>>C[C@@H]1C[C@H]([SiH3])[C@@H](S)C1,60.0
CC(CC=S)CC[SiH3]>>CC(C)CC([SiH3])C=S,87.1
CC(CC=S)CC[SiH3]>>CCC(C[SiH3])CC=S,92.3
C=NN(O)CC.C=NN=C>>C=NNCON(CC)N=C,44.3
CCOC(CC)C(=N)Br>>Br.CCOC(C#N)CC,37.9
CCOC(CC)C(=N)Br>>CCO/C(CC)=C(/N)Br,71.7